Loss of propene, calculated (gas phase, no zero-point energy; products apart; closed-shell steps only; from a machine-learned potential, ±2 kJ/mol)

(reaction energy, barrier; kJ/mol)
CC(C)CC(=S)C(=O)O>>C=C(S)C(=O)O.C=CC  102  197
C/C=C(/S)CC(C)C>>C=C(S)CC.C=CC  106  251
C=CCC(C)C(C)(O)O>>C=CC.C=CC(C)(O)O  102  252
CCCC1(C=O)CCON1>>C=CC.O/C=C1/CCON1  139  261